Calculated reactions, lowest barriers found (gas phase, electronic energies; relative to separate molecules; products apart, ions in contact; closed-shell steps only; from a machine-learned potential)

From CC[Si@@]1([C@@H](O)ON)N[C@H]1O

| product | reaction energy (kcal/mol) | barrier (kcal/mol) | kind |
|---|---|---|---|
| CC[Si@@](N)(C=O)[C@@H](O)ON | -31.7 ± 0.7 | 30.6 ± 0.7 |  |
| CC[Si@]1([C@@H](O)ON)C=N1.O | 14.1 ± 0.7 | 57.9 ± 0.7 | loss of water |


From CCO.COS(=O)(=O)OC

| product | reaction energy (kcal/mol) | barrier (kcal/mol) | kind |
|---|---|---|---|
| CCOS(=O)(O)(OC)OC | 44.7 ± 0.7 | 48.9 ± 0.7 | addition |
| CCOS(=O)(=O)OC.CO | -0.1 ± 0.7 | 66.2 ± 0.7 |  |
| COS(=O)(O)(OC)C(C)O | 56.0 ± 0.7 | 91.0 ± 0.8 | addition |


From CCNCSC.O=c1occ(O)o1

| product | reaction energy (kcal/mol) | barrier (kcal/mol) | kind |
|---|---|---|---|
| CCN(CSC)c1coc(=O)o1.O | -10.2 ± 0.9 | 46.1 ± 0.9 |  |
| CSCNCCC1(O)COC(=O)O1 | -31.8 ± 0.9 | 67.6 ± 2.2 | addition |


From CC(=O)N(S)B([S-])C#[O+]

| product | reaction energy (kcal/mol) | barrier (kcal/mol) | kind |
|---|---|---|---|
| CC(=O)N(S)[B-]#[S+].[C-]#[O+] | 2.9 ± 0.6 | 13.1 ± 0.6 | dissociation |
| CC(=O)N1S[B-]1(S)C#[O+] | 9.5 ± 0.6 | 42.2 ± 0.6 |  |
| C/C(=N\B([S-])C#[O+])OS | 24.2 ± 0.6 | 45.5 ± 0.7 | [1,3] shift of a group |
| CC(=O)N1SB1C(=O)S | 26.2 ± 0.6 | 58.0 ± 2.1 |  |
| C=C(O)N(S)B([S-])C#[O+] | 22.1 ± 0.6 | 73.5 ± 0.6 | [1,3] hydrogen shift |
| CC(=O)N1[S+]=C(O)B1[S-] | 26.8 ± 0.6 | 80.0 ± 0.7 |  |


From CN.COS(=O)(=O)OCC(F)(F)F

| product | reaction energy (kcal/mol) | barrier (kcal/mol) | kind |
|---|---|---|---|
| C[NH2+]C.O=S(=O)([O-])OCC(F)(F)F | -31.3 ± 0.9 | 49.5 ± 0.9 | substitution at carbon |
| CNS(=O)(O)(OC)OCC(F)(F)F | 41.8 ± 0.9 | 51.4 ± 0.9 | addition |
| CNS(=O)(=O)OC.OCC(F)(F)F | -5.8 ± 0.9 | 52.1 ± 0.9 |  |


From CC[C@@H](O)[C@]1(C)[C@H](C)N2C[C@@H]21

| product | reaction energy (kcal/mol) | barrier (kcal/mol) | kind |
|---|---|---|---|
| C/C=N\C/C=C(/C)C(O)CC | -16.1 ± 0.8 | 60.3 ± 2.2 |  |
| C/C=C/[C@]1(C)[C@H](C)N2C[C@@H]21.O | 13.2 ± 0.8 | 69.9 ± 0.8 | loss of water |
| CC.C[C@@H]1N2C[C@@H]2[C@]1(C)C=O | 13.6 ± 0.8 | 88.0 ± 0.8 | loss of ethane |
| CCC=O.C[C@@H]1[C@H]2CN2[C@H]1C | 14.4 ± 0.8 | 90.4 ± 0.8 |  |
| CCC(O)C1(C)[C-](C)[NH+]2CC21 | 57.1 ± 0.8 | 91.5 ± 0.8 | [1,2] hydrogen shift |